Loss of hydrogen cyanide: 10 computed examples (gas phase, no zero-point energy; closed-shell steps only)

(barrier; eV)
- C=NC(=N)C(C)(C)C → C#N.CC(C)(C)C=N: 3.96 ± 0.03
- C=C[C@]1(N=C)N[C@H](O)O1 → C#N.C/C=C1\NC(O)O1: 1.97 ± 0.03
- C=CC(CC)CC#N → C#N.C=CC(=C)CC: 3.70 ± 0.09
- C=C1C=C(O)OC1C=N → C#N.Cc1coc(O)c1: 1.53 ± 0.03
- C/C(C=N)=C\N → C#N.C/C=C/N: 3.46 ± 0.02
- C=C[C@](C)(S)[C@@](C)(S)C#N → C#N.C=CC(C)(S)C(C)=S: 3.73 ± 0.03
- C=C(NC)C(=O)NC=N → C#N.C=C(NC)C(=N)O: 1.70 ± 0.03
- N#CC(N)(S)/C=C/Br → C#N.NC(=S)/C=C/Br: 2.10 ± 0.03
- C=NOC#CC(N)(O)C(C)C → C#N.CC(C)C(N)(O)C=C=O: 0.49 ± 0.03
- N#CS/C(Br)=C1/OCCC1N → C#N.NC1=C(C(=S)Br)OCC1: 2.05 ± 0.04